[1,3] hydrogen shift: 10 computed examples (gas phase, electronic energies; closed-shell steps only; ±3 kJ/mol)

reaction energy in kJ/mol
- C=CC1=NCC(=O)C1C → C=CC1=NCC(O)=C1C: +24
- CP1[C@H]2C(C=S)=N[C@H]21 → CP1[C@H]2C(=C=S)N[C@H]21: +39
- CONC1=C(C#N)OCO1 → CO/N=C1\OCOC1C#N: -50
- CO/C(O)=C\C(C)Cl → COC(=O)CC(C)Cl: -116
- C/N=C/C(C)C=N → CN/C=C(/C)C=N: -25
- NC(F)(N=O)/C(Cl)=C/N=O → NC(F)(N=O)C(Cl)=C=NO: +13
- C#CSC=C=CO → C#CS/C=C\C=O: -104
- CC(=O)NSCS → C/C(O)=N\SCS: +37
- CC(N)CC(=N)C(C)C → CC(C)=C(N)CC(C)N: +13
- F[C@]12OCC[C@H]1NC2=S → F[C@]12OCC[C@H]1N=C2S: +43